Easiest reactions found, calculated (gas phase, electronic energies; products apart; closed-shell steps only; from a machine-learned potential, ±3 kJ/mol)

reaction, barrier, reaction energy (kJ/mol)
C[C@@H]1CC[C@@](C)(N)ON1>>CC(=N)CCC(C)NO,238,38
C[C@@H]1CC[C@@](C)(N)ON1>>C=C1CCC(C)NO1.N,309,97
C[C@@H]1CC[C@@](C)(N)ON1>>C=CCCC(C)(N)ON,311,83
C[C@@H]1CC[C@@](C)(N)ON1>>C[C@]1(N)CC[C@@](C)(N)O1,328,-160
C#CC(=O)/C(=N\[SiH3])OC>>C=C1[SiH2]N=C(OC)C1=O,157,-175
C#CC(=O)/C(=N\[SiH3])OC>>C#C/C(O)=C(/N=[SiH2])OC,191,125
C#CC(=O)/C(=N\[SiH3])OC>>C#CC1=C(OC)N[SiH2]O1,195,-107
C#CC(=O)/C(=N\[SiH3])OC>>C=C=C1O[SiH2]N=C1OC,220,-182
C#CC(=O)/C(=N\[SiH3])OC>>C#CC1O[SiH2]N=C1OC,235,-160